Isomers, calculated energies in kcal/mol (electronic energies, gas phase; best shapes found; ±0.6 kcal/mol)

| isomer | energy |
|---|---|
| CCC(=O)[C@H](O)[C@@H](Cl)NN | 0.0 |
| CC/C(O)=C(\O)C(Cl)NN | 12.3 |
| CC[C@@]1(O)[C@H](O)[C@@H](Cl)N1N | 13.6 |
| CCC(=O)C(O)[C-](Cl)N[NH3+] | 68.9 |

---

| isomer | energy |
|---|---|
| C=C(CO)C(C)SP | 0.0 |
| C[C@H]1S[C@]1(CO)CP | 4.0 |
| C[C@@H]1C[C@@]1(CO)SP | 4.5 |
| C/C(S)=C(\CO)CP | 6.7 |
| CC(S)/C(=C\P)CO | 9.9 |
| C=CC(S)(CO)CP | 11.3 |
| C=C(CP)C(C)SO | 15.6 |

---

| isomer | energy |
|---|---|
| C/C=C1/OC=NO1 | 0.0 |
| C=NOC(C)=C=O | 23.9 |
| CC(=C=O)N1CO1 | 32.5 |
| C/C=C1/OC=[N+]1[O-] | 43.6 |
| CC#CO/C=N/O | 43.9 |
| CC#COCN=O | 60.2 |

---

| isomer | energy |
|---|---|
| C/N=C(/N)CCC(C)=O | 0.0 |
| C=C(N)N(C)CC(C)=O | 14.2 |
| CN1OC(C)(C)CC1=N | 32.2 |
| C=C(C)ON(C)C(C)=N | 52.2 |
| C=C(C)ON(C)C(=C)N | 58.6 |

---

| isomer | energy |
|---|---|
| C=CCC(=N)CCC | 0.0 |
| CCCC(=N)C1CC1 | 4.0 |
| CCCC(N)=C1CC1 | 18.8 |

---

| isomer | energy |
|---|---|
| CCC(C#N)C#N | 0.0 |
| N#CC1CCC1=N | 16.6 |
| C[C@H]1C(=N)[C@@H]1C#N | 32.7 |
| N#CC1[C]NCC1 | 34.4 |
| CCC1(C#N)C=N1 | 37.5 |

---

| isomer | energy |
|---|---|
| COC(=O)C1CC(=O)OC1=O | 0.0 |
| COC(=O)C1=C(O)OC(=O)C1 | 7.2 |
| COC(=O)C(C=C=O)C(=O)O | 25.0 |

---

| isomer | energy |
|---|---|
| C/C(S)=N/CC(C)C(C)(C)O | 0.0 |
| C[C@H]1CN([C@H](C)S)C[C@@]1(C)O | 2.2 |
| CC([S-])[NH+]1CC(C)C(C)(O)C1 | 18.7 |

---

| isomer | energy |
|---|---|
| C[C@H]1C[C@@H](N)C(F)=N1 | 0.0 |
| CC(C)=N/C(F)=C/N | 14.8 |
| C=C(C)/N=C(\F)CN | 15.2 |
| CC1(C)N=C(F)C1N | 19.0 |
| C=C(C)N/C(F)=C/N | 21.1 |

---

| isomer | energy |
|---|---|
| CS(=O)(=O)C1CC(=O)OC1=O | 0.0 |
| CS(=O)(=O)C1=C(O)OC(=O)C1 | 12.2 |
| CS(=O)(O)=C1CC(=O)OC1=O | 33.0 |
| C=S(=O)(O)C1CC(=O)OC1=O | 44.3 |
| C=S1(=O)OC2(O)OC(=O)CC21 | 58.6 |
| CS1(=O)=CCC(=O)OC(=O)O1 | 60.6 |